Calculated relative energies of isomers, kcal/mol (electronic energies, gas phase; best shapes found; ±0.6 kcal/mol)

isomer,energy
O=C1CCC(CF)O1,0.0
O=C1CC[C@H](O)[C@H]1F,12.8
O=CCCC(=O)CF,18.1
OC1(CF)CC=CO1,21.9
OC1CC=C(CF)O1,23.3
OC1CC/C(=C/F)O1,24.7
OC1CC/C(=C\F)O1,26.8
O=CC/C=C(\O)CF,27.2
O=CCC/C(O)=C\F,29.4
O=CC/C=C(/O)CF,30.8

isomer,energy
NC1(N)CP=CC=C1F,0.0
NC1(N)CP2CC2=C1F,36.7
NC1(N)CP2=CC=2C1F,37.1
NC1(N)CPC=C=C1F,40.8

isomer,energy
COCC(=O)CCC(=O)C#N,0.0
COCC1(O)CC=C(C#N)O1,0.2
COCC1=CCC(O)(C#N)O1,6.4
CO/C=C(\O)CCC(=O)C#N,7.0
CO/C=C(/O)CCC(=O)C#N,11.2

isomer,energy
CS(=O)(=O)C(=O)CCC=O,0.0
CS(=O)(=O)C1=CCC(O)O1,5.5
CS(=O)(=O)/C(O)=C\CC=O,8.6
CS(=O)(=O)C(=O)C/C=C/O,9.3
CS(=O)(O)=C1CCC(=O)O1,34.4
C=S(=O)(O)C(=O)CCC=O,44.6
CS1(=O)=C(O)CCC(=O)O1,45.5

isomer,energy
C/N=C/OC1=C(N)CN=C1Br,0.0
C/N=C/OC1=C(Br)NCC1=N,8.2
C/N=C/O/C(C#N)=C(\Br)NC,13.8

isomer,energy
O[C@@H]1CCNC[C@@H]2C1=C[C@@H]2Cl,0.0
C=C1C([C@H](O)CCN)=C[C@@H]1Cl,6.6
C=C1[C@@H](Cl)C[C@@]12[C@H](O)[C@H]2CN,16.9
NCCC(O)C1=C(CCl)C=C1,41.4

isomer,energy
C[SiH2]C#CC(C)=S,0.0
CC1=C=C[SiH](C)S1,0.7
C=C(S)C#C[SiH2]C,4.1
CC(=S)C1=C[SiH]1C,7.6

isomer,energy
CC(C)CNC(=O)CN,0.0
CC(C)C/N=C(\O)CN,16.5
CC(C)CNC1(O)CN1,38.8
CC(C)C[NH2+]C1([O-])CN1,61.2

isomer,energy
CC(N)(C(=O)O)C(=O)Cl,0.0
C=C(N)C(Cl)OC(=O)O,10.3
C/C(N)=C(/Cl)OC(=O)O,10.9

isomer,energy
CC[C@H]1C(C)=CO[C@H]1N,0.0
CC[C@H](C=N)[C@H](C)C=O,4.7
CC/C(CN)=C(\C)C=O,6.3
CCC(C=N)/C(C)=C\O,12.6